Computed reactions and barriers (gas phase, electronic energies; reactants and products apart; from a machine-learned potential)

reactant: C(=C1C=CNC1=[O:2])=[CH2:1]
product: C(c1cc[nH]c1[OH:2])#[CH:1]
bonds: broken C1–H3; formed O2–H3
barrier: 43.3 ± 0.6 kcal/mol
reaction energy: 6.8 ± 0.6 kcal/mol

reactant: C=C=C1C=C[NH:1]C1=[O:2]
product: C=C=C1C=C[N:1]=C1[OH:2]
bonds: broken N1–H3; formed O2–H3
barrier: 53.9 ± 0.6 kcal/mol
reaction energy: 12.2 ± 0.6 kcal/mol

reactant: O=C1NC=[CH:2]C1=C=[CH2:1]
product: [O-]C1=C(C#[CH:1])[CH2:2]C=[NH+]1
bonds: broken C1–H3; formed C2–H3
barrier: 92.0 ± 0.6 kcal/mol
reaction energy: 33.8 ± 0.6 kcal/mol

reactant: C=[C:1]=C1C=C[NH:2]C1=O
product: C=[CH:1]C1=CC=[N:2]C1=O
bonds: broken N2–H3; formed C1–H3
barrier: 96.8 ± 0.6 kcal/mol
reaction energy: -1.5 ± 0.6 kcal/mol

reactant: CC[C@@H]1[C@H]2[S:3][C@@H:4]12.O=N[O:1][F:2]
product: CCC1C2[S+:3]([O:1]N=O)[C-:4]12.[FH:2]
bonds: broken O1–F2, C4–H5; formed O1–S3, F2–H5
barrier: 17.6 ± 2.1 kcal/mol
reaction energy: -27.4 ± 0.7 kcal/mol

reactant: CC[C@@H]1[C@H]2[S:3][C@@H:4]12.O=[N:1][O:2]F
product: CC[C@@H]1[C@@H]([S:3][N:1]=O)[C@H:4]1[O:2]F
bonds: broken N1–O2, S3–C4; formed N1–S3, O2–C4
barrier: 38.8 ± 0.9 kcal/mol
reaction energy: -40.9 ± 0.7 kcal/mol

reactant: CC[C@H:3]1[C@@H]2S[C@@H:4]21.O=[N:1][O:2]F
product: CC[C@@H:3]([C@@H]1S[C@@H:4]1[N:1]=O)[O:2]F
bonds: broken N1–O2, C3–C4; formed N1–C4, O2–C3
barrier: 46.0 ± 0.7 kcal/mol
reaction energy: -48.0 ± 0.7 kcal/mol

reactant: CC(/C(Br)=[CH:2]\S)=[C:1]=O
product: CC1=C(Br)[CH:2](S)[C:1]1=O
bonds: formed C1–C2
barrier: 25.6 ± 0.6 kcal/mol
reaction energy: -3.0 ± 0.6 kcal/mol

reactant: C[C:1](/C(Br)=C\[SH:3])=[C:2]=O
product: C[CH:1]1C(Br)=C[S:3][C:2]1=O
bonds: broken S3–H4; formed C1–H4, C2–S3
barrier: 27.6 ± 0.6 kcal/mol
reaction energy: -29.9 ± 0.6 kcal/mol

reactant: CC(=[C:1]=O)/[C:2](=C\S)[Br:3]
product: CC([C:1](=O)[Br:3])=[C:2]=CS
bonds: broken C2–Br3; formed C1–Br3
barrier: 31.3 ± 0.6 kcal/mol
reaction energy: 0.4 ± 0.6 kcal/mol

reactant: CC(=[C:1]=[O:2])/[C:3](Br)=C\[SH:4]
product: CC1=[C:1]([OH:2])[C:3]1(Br)C=[S:4]
bonds: broken S4–H5; formed C1–C3, O2–H5
barrier: 46.7 ± 0.6 kcal/mol
reaction energy: 29.9 ± 0.6 kcal/mol

reactant: F[C:2](Cl)(C#CS[OH:1])[F:3]
product: F[C:2](Cl)=C=C=S=[O:1].[FH:3]
bonds: broken O1–H4, C2–F3; formed F3–H4
barrier: 50.0 ± 0.6 kcal/mol
reaction energy: 22.6 ± 0.6 kcal/mol

reactant: OSC#[C:1][C:2](F)(F)[Cl:3]
product: OS[C][C:1](=[C:2](F)F)[Cl:3]
bonds: broken C2–Cl3; formed C1–Cl3
barrier: 50.2 ± 0.6 kcal/mol
reaction energy: 6.2 ± 0.6 kcal/mol

reactant: OS[C:1]#C[C:2](F)(F)[Cl:3]
product: OS[C:1](=C=[C:2](F)F)[Cl:3]
bonds: broken C2–Cl3; formed C1–Cl3
barrier: 50.4 ± 0.6 kcal/mol
reaction energy: 2.5 ± 0.6 kcal/mol

reactant: FC(F)(Cl)[C:3]#C[S:2][OH:1]
product: FC(F)(Cl)[C:3](=C=[S:2])[OH:1]
bonds: broken O1–S2; formed O1–C3
barrier: 56.1 ± 0.7 kcal/mol
reaction energy: -21.4 ± 0.6 kcal/mol

reactant: FC(F)(Cl)[C:4]#[C:3][S:2][OH:1]
product: FC(F)(Cl)[C:4]1=[CH:3][S:2]1=[O:1]
bonds: broken O1–H5; formed S2–C4, C3–H5
barrier: 75.4 ± 2.2 kcal/mol
reaction energy: 2.5 ± 0.6 kcal/mol